Calculated reaction path (gas phase, electronic energies; machine-learned potential, ±0.7 kcal/mol)

CC1=CN=C2SCCCC12 → CC1C=NC2=C1CCCS2 ([1,5] hydrogen shift)

21
reactant, positions in Å
C 0.10 1.84 -2.18
C -0.29 0.50 -1.68
C -0.55 -0.63 -2.37
N -0.87 -1.75 -1.54
C -0.82 -1.31 -0.34
S -1.14 -2.28 1.08
C 0.16 -1.60 2.16
C 0.28 -0.09 2.14
C 0.62 0.46 0.75
C -0.51 0.17 -0.23
H 0.17 1.84 -3.27
H 1.07 2.15 -1.78
H -0.63 2.60 -1.89
H -0.51 -0.77 -3.44
H -0.10 -1.96 3.15
H 1.11 -2.06 1.87
H -0.65 0.36 2.49
H 1.06 0.20 2.84
H 0.80 1.53 0.80
H 1.54 -0.01 0.39
H -1.42 0.67 0.13

21
transition state, 30.9 kcal/mol above the reactant
C 0.43 1.66 -2.21
C -0.22 0.43 -1.67
C -0.80 -0.65 -2.36
N -1.10 -1.68 -1.56
C -0.71 -1.34 -0.32
S -0.97 -2.38 1.06
C 0.17 -1.55 2.20
C 0.02 -0.04 2.22
C 0.50 0.60 0.92
C -0.16 -0.05 -0.26
H 0.02 1.92 -3.18
H 1.51 1.50 -2.34
H 0.31 2.51 -1.55
H -1.05 -0.67 -3.41
H -0.05 -1.98 3.18
H 1.19 -1.83 1.94
H -1.03 0.22 2.40
H 0.60 0.36 3.05
H 0.30 1.67 0.93
H 1.58 0.48 0.83
H -1.13 0.68 -0.78

21
product, 1.0 kcal/mol relative to the reactant
C 0.74 1.20 -2.22
C -0.51 0.66 -1.55
C -1.10 -0.53 -2.26
N -1.21 -1.58 -1.54
C -0.70 -1.22 -0.26
S -0.66 -2.43 0.99
C 0.36 -1.50 2.16
C -0.06 -0.03 2.29
C 0.24 0.76 1.02
C -0.29 0.06 -0.19
H 0.52 1.60 -3.21
H 1.49 0.42 -2.33
H 1.18 2.01 -1.63
H -1.41 -0.52 -3.30
H 0.25 -2.02 3.11
H 1.40 -1.57 1.85
H -1.12 0.01 2.51
H 0.48 0.41 3.13
H -0.21 1.75 1.10
H 1.32 0.92 0.92
H -1.27 1.45 -1.50

Bond lengths, start to saddle to product (Å; atoms in order): C10–H21 1.10, 1.31, 2.15; C2–H21 2.14, 1.29, 1.10